Calculated reaction energies (electronic energies, gas phase; reactants and products apart; closed-shell steps only; from a machine-learned potential, ±0.03 eV)

Reactions of CS(=O)COCOC[Si](C)(C)C

| product | reaction energy (eV) | kind |
|---|---|---|
| C[S+](O)[CH-]OCOC[Si](C)(C)C | 1.27 | [1,3] hydrogen shift |
| [CH2-][S+](O)COCOC[Si](C)(C)C | 1.19 | [1,3] hydrogen shift |
| CC[Si](C)(C)OCOCS(C)=O | -1.41 |  |
| CS(=O)COC=O.C[Si](C)(C)C | -0.60 |  |

* * *

Reactions of CC#CCOCOC.P

| product | reaction energy (eV) | kind |
|---|---|---|
| COCOC/C=C(\C)P | -1.43 | addition |
| C/C=C(/P)COCOC | -1.52 | addition |

* * *

Reactions of C#CCOCOCOC(F)(F)F

| product | reaction energy (eV) | kind |
|---|---|---|
| C=C=C.O=COCOC(F)(F)F | -0.41 |  |
| C=C=COCOC(F)(F)F.C=O | 0.78 | loss of formaldehyde |
| C#CCOC.O=COC(F)(F)F | 0.19 |  |
| C#CC=O.COCOC(F)(F)F | 0.57 |  |

* * *

Reactions of CN[C@H](N)[C@H]1CN1/C=C\O

| product | reaction energy (eV) | kind |
|---|---|---|
| CN[C@H](N)[C@@H](C)/N=C\C=O | -0.83 |  |
| CNC(N)CC/N=C\C=O | -0.68 |  |

* * *

Reactions of CC1=C(C)ON(C)CC1

| product | reaction energy (eV) | kind |
|---|---|---|
| C=C(C)C(C)=O.C=NC | -0.39 | retro-[4+2] cycloaddition |
| CC(=O)C1(C)CCN1C | -0.94 | [1,3] shift of a group |

* * *

Reactions of CN(C)/C=C/C([SiH3])C=O

| product | reaction energy (eV) | kind |
|---|---|---|
| CN(C)/C=C/C=C/O[SiH3] | -0.73 | [1,3] shift of a group |
| C[N+](C)=C/C=C(/[SiH3])C[O-] | 1.90 | [1,2] hydrogen shift |
| CN(C)C1CC([SiH3])=CO1 | -0.33 |  |
| CN(C)/C=C/C([SiH3])=C/O | 0.11 | [1,3] hydrogen shift |
| C=O.CN(C)/C=C/C=[SiH2] | 1.93 | loss of formaldehyde |

* * *

Reactions of CNC1(SN)CN1C

| product | reaction energy (eV) | kind |
|---|---|---|
| C/N=C(\CNC)SN | -0.70 |  |
| C/N=C(/CSN)NC | -0.94 |  |
| C=NC(C)(NC)SN | -0.68 |  |

* * *

Reactions of CS(=O)(=O)C(C=O)/C=C/N

| product | reaction energy (eV) | kind |
|---|---|---|
| CS(=O)(=O)[C@H]1[C@H](O)[C@@H]1C=N | 0.50 |  |
| CS(=O)(=O)C(=C\O)/C=C/N | -0.04 | [1,3] hydrogen shift |
| CS(=O)(=O)/C(=C/C=[NH2+])C[O-] | 2.16 | [1,2] hydrogen shift |
| CS(=O)(=O)C(C=O)CC=N | -0.03 | [1,3] hydrogen shift |

* * *

Reactions of BC(C)N1CS1.Bn1cccc1O

| product | reaction energy (eV) | kind |
|---|---|---|
| BC(C)[N+](=C)S[BH2-]n1cccc1O | -0.99 |  |

* * *

Reactions of NN1COC1(O)Cl

| product | reaction energy (eV) | kind |
|---|---|---|
| Cl.NN1COC1=O | -0.35 | loss of hydrogen chloride |
| C=NN.O=C(O)Cl | -0.47 | retro-[2+2] cycloaddition |
| C=[N+](N)C([O-])(O)Cl | -0.03 | ring opening |
| NN(CO)C(=O)Cl | -1.09 |  |
| C=O.N/N=C(/O)Cl | 0.31 | retro-[2+2] cycloaddition |
| C=O.N/N=C(\O)Cl | 0.31 | retro-[2+2] cycloaddition |

* * *

Reactions of COCCOCOCB(O)O

| product | reaction energy (eV) | kind |
|---|---|---|
| C=O.COCCOCB(O)O | 0.78 | loss of formaldehyde |
| C=COC.OCOCB(O)O | 0.40 |  |

* * *

Reactions of CN(C)COCOCS(C)(=O)=O

| product | reaction energy (eV) | kind |
|---|---|---|
| CN(C)COCOC=S(C)(=O)O | 2.40 | [1,3] hydrogen shift |
| CN(C)COC1OCS1(C)(=O)O | 2.59 |  |
| C=S(C)(=O)O.CN(C)COC=O | 1.38 |  |
| CN(C)COC=O.CS(C)(=O)=O | -0.64 |  |